Calculated start, saddle point and product (gas phase, no zero-point energy; ±0.7 kcal/mol)

C=C=C1CC(=S)/C1=C/O → CC1=C2CC(=S)C2=CO1

Reactant (Å):
C -1.991 -0.801 -1.745
C -1.228 -0.194 -0.869
C -0.440 0.375 0.004
C -0.465 1.662 0.839
C 0.888 1.213 1.417
S 1.902 1.850 2.500
C 0.861 0.007 0.594
C 1.690 -1.039 0.427
O 1.444 -2.055 -0.411
H -2.756 -1.499 -1.432
H -1.892 -0.605 -2.805
H -0.414 2.587 0.266
H -1.263 1.724 1.577
H 2.623 -1.133 0.962
H 0.597 -1.902 -0.852

Transition state (Å), 41.3 kcal/mol above it:
C -1.454 -1.188 -1.657
C -1.149 -0.159 -0.792
C -0.489 0.528 0.073
C -0.463 1.800 0.925
C 0.894 1.284 1.451
S 1.936 1.912 2.530
C 0.807 0.121 0.631
C 1.519 -1.050 0.316
O 1.094 -1.892 -0.506
H -2.212 -1.906 -1.362
H -1.352 -1.017 -2.724
H -0.414 2.718 0.344
H -1.257 1.850 1.669
H 2.479 -1.217 0.818
H -0.388 -1.594 -1.248

Product (Å), at -13.7 kcal/mol:
C -1.301 -1.263 -1.627
C -0.315 -0.740 -0.647
C -0.189 0.342 0.151
C -0.526 1.671 0.818
C 0.835 1.494 1.562
S 1.628 2.384 2.643
C 1.042 0.222 0.855
C 1.633 -0.938 0.463
O 0.813 -1.527 -0.450
H -2.271 -1.422 -1.159
H -1.435 -0.569 -2.454
H -0.557 2.545 0.169
H -1.387 1.673 1.484
H 2.538 -1.468 0.690
H -0.953 -2.211 -2.027

Bond lengths, start to saddle to product (Å; atoms in order): O9–H15 0.97, 1.68, 2.47; C1–H15 2.95, 1.21, 1.09; C2–O9 3.29, 2.85, 1.39